Calculated relative energies of isomers, kcal/mol (gas phase, no zero-point energy; best shapes found; from a machine-learned potential, ±0.7 kcal/mol)

isomer,energy
C=C1C=CN=C1,0.0
C1=NC=C2CC12,43.5
C1=NCC2C=C12,56.7
C1=NCC2=C1C2,62.2

isomer,energy
C/N=C1\SBC1[SiH2]F,0.0
CN1C(=S)BC1[SiH2]F,33.3
C[N+]1=C([SiH2]F)[BH2-]C1=S,43.8

isomer,energy
O=C=NC1=NCCC(F)O1,0.0
O=C=N/N=C/CCC(=O)F,21.3
O=C=N/N=C1/CCC(F)O1,24.0
O=C=N/N=C(\F)CCC=O,34.8
O=C=N/N=C(\O)C/C=C/F,37.5
O=C=NNC1=CCC(F)O1,40.8

isomer,energy
CC1NC(=O)C(=O)C1(C)C,0.0
CC1(C)CCNC(=O)C1=O,1.8
C=CC(C)(C)C(=O)C(N)=O,12.0
CC1OC(=N)C(=O)C1(C)C,13.9
CC1(C)CCOC(=N)C1=O,18.7
C=CC(C)(C)C(=O)C(=N)O,27.6
CC1(C)C([O-])=C2[NH2+]CC1O2,76.3

isomer,energy
C=C1C(=O)CSC1C,0.0
C=C1[C@H]2C[C@]1(O)CS2,27.0
CC1SCC2=C1CO2,41.2

isomer,energy
COC1=NOCCC1,0.0
C=CC/C(=N\O)OC,9.8
C=CCC(N=O)OC,32.2